Lowest calculated barriers found (gas phase, no zero-point energy; reactants and products apart; closed-shell steps only; machine-learned potential)

reactant: C[SiH2]C1CNC=C=C1F
product: C#C/C(F)=C\[SiH2]C.C=N
barrier: 40.7 ± 0.7 kcal/mol
reaction energy: 18.2 ± 0.6 kcal/mol

reactant: C[SiH2]C1CNC=C=C1F
product: FC1=C[C@@H]2C[SiH2][C@H]1CN2
barrier: 46.0 ± 0.6 kcal/mol
reaction energy: -40.7 ± 0.6 kcal/mol

reactant: C[SiH2]C1CNC=C=C1F
product: C=C[SiH2]C.N=CC#CF
barrier: 56.5 ± 0.6 kcal/mol
reaction energy: 35.7 ± 0.7 kcal/mol

reactant: C[SiH2]C1CNC=C=C1F
product: C[Si@@H]1[C@@H]2C=C(F)[C@H]1CN2
barrier: 57.3 ± 0.6 kcal/mol
reaction energy: -34.9 ± 0.6 kcal/mol


reactant: C=C(CCCO)OC=O
product: O=CCC(=O)CCCO
barrier: 52.4 ± 0.4 kcal/mol
reaction energy: -3.2 ± 0.4 kcal/mol

reactant: C=C(CCCO)OC=O
product: CC1(OC=O)CCCO1
barrier: 54.4 ± 0.4 kcal/mol
reaction energy: -19.7 ± 0.4 kcal/mol

reactant: C=C(CCCO)OC=O
product: C#CCCCO.O=CO
barrier: 57.2 ± 0.4 kcal/mol
reaction energy: 26.3 ± 0.4 kcal/mol

reactant: C=C(CCCO)OC=O
product: C=C=CCCO.O=CO
barrier: 61.6 ± 0.4 kcal/mol
reaction energy: 25.4 ± 0.4 kcal/mol

reactant: C=C(CCCO)OC=O
product: C=CCC(=C)OC=O.O
barrier: 71.9 ± 0.4 kcal/mol
reaction energy: 12.2 ± 0.4 kcal/mol

reactant: C=C(CCCO)OC=O
product: C=C(CC)OC=O.C=O
barrier: 95.7 ± 0.4 kcal/mol
reaction energy: 18.2 ± 0.4 kcal/mol


reactant: CCOC1N=CCO1
product: C1=NCCO1.CC=O
barrier: 47.6 ± 0.6 kcal/mol
reaction energy: 5.7 ± 0.6 kcal/mol

reactant: CCOC1N=CCO1
product: CCO/C=N/CC=O
barrier: 56.6 ± 0.6 kcal/mol
reaction energy: 0.7 ± 0.6 kcal/mol

reactant: CCOC1N=CCO1
product: CCO/C=N\CC=O
barrier: 58.2 ± 0.6 kcal/mol
reaction energy: 3.9 ± 0.6 kcal/mol

reactant: CCOC1N=CCO1
product: CCO.c1cocn1
barrier: 59.5 ± 0.6 kcal/mol
reaction energy: 2.6 ± 0.6 kcal/mol

reactant: CCOC1N=CCO1
product: CCOC1COC=N1
barrier: 62.7 ± 0.6 kcal/mol
reaction energy: -4.1 ± 0.6 kcal/mol

reactant: CCOC1N=CCO1
product: CCOC/C=N\C=O
barrier: 72.8 ± 0.6 kcal/mol
reaction energy: 5.5 ± 0.6 kcal/mol


reactant: CC1CC(N(C)[SiH3])=N1
product: C=C(/N=C/C)N(C)[SiH3]
barrier: 35.7 ± 0.6 kcal/mol
reaction energy: 0.5 ± 0.6 kcal/mol

reactant: CC1CC(N(C)[SiH3])=N1
product: C=CCC(=N)N(C)[SiH3]
barrier: 60.7 ± 2.1 kcal/mol
reaction energy: -4.2 ± 0.6 kcal/mol

reactant: CC1CC(N(C)[SiH3])=N1
product: CN=C=NC(C)C[SiH3]
barrier: 70.1 ± 0.6 kcal/mol
reaction energy: 10.8 ± 0.6 kcal/mol

reactant: CC1CC(N(C)[SiH3])=N1
product: C=CC.CN([SiH3])C#N
barrier: 74.0 ± 0.6 kcal/mol
reaction energy: 13.8 ± 0.6 kcal/mol

reactant: CC1CC(N(C)[SiH3])=N1
product: C/N=C1/CC(C)=N1.[SiH4]
barrier: 89.2 ± 0.7 kcal/mol
reaction energy: 42.5 ± 0.6 kcal/mol

reactant: CC1CC(N(C)[SiH3])=N1
product: CC1C=C(N(C)[SiH3])N1
barrier: 91.7 ± 0.6 kcal/mol
reaction energy: 16.6 ± 0.6 kcal/mol


reactant: C=CCOC[C@@H]1[C@H](Cl)N1C
product: C=CC.CN1[C@H](C=O)[C@@H]1Cl
barrier: 50.4 ± 0.7 kcal/mol
reaction energy: 2.7 ± 0.7 kcal/mol

reactant: C=CCOC[C@@H]1[C@H](Cl)N1C
product: C=CCO/C=C/C(Cl)NC
barrier: 62.9 ± 0.7 kcal/mol
reaction energy: -17.9 ± 0.7 kcal/mol

reactant: C=CCOC[C@@H]1[C@H](Cl)N1C
product: C=CCOCC(CCl)N=C
barrier: 64.4 ± 0.7 kcal/mol
reaction energy: -13.8 ± 0.7 kcal/mol

reactant: C=CCOC[C@@H]1[C@H](Cl)N1C
product: C=CCOCC/C(Cl)=N/C
barrier: 65.3 ± 2.1 kcal/mol
reaction energy: -23.7 ± 0.7 kcal/mol

reactant: C=CCOC[C@@H]1[C@H](Cl)N1C
product: C=CCOCCC(Cl)N=C
barrier: 69.7 ± 2.1 kcal/mol
reaction energy: -14.8 ± 0.7 kcal/mol


reactant: CNC#CCO.NC1(N)O[SiH2]1
product: C[NH+]1[C-]=C(CO)C(N)(N)O[SiH2]1
barrier: 13.8 ± 0.8 kcal/mol
reaction energy: -38.6 ± 0.8 kcal/mol


reactant: CCOC(C)CO
product: C/C=C/O.CCO
barrier: 76.1 ± 0.3 kcal/mol
reaction energy: 16.1 ± 0.3 kcal/mol

reactant: CCOC(C)CO
product: C=C(C)OCC.O
barrier: 78.4 ± 0.3 kcal/mol
reaction energy: 7.2 ± 0.3 kcal/mol

reactant: CCOC(C)CO
product: C.CC1COCO1
barrier: 93.3 ± 0.3 kcal/mol
reaction energy: 9.8 ± 0.3 kcal/mol

reactant: CCOC(C)CO
product: C=O.CCOCC
barrier: 97.3 ± 0.3 kcal/mol
reaction energy: 22.4 ± 0.3 kcal/mol

reactant: CCOC(C)CO
product: CC1CCCO1.O
barrier: 101.2 ± 0.3 kcal/mol
reaction energy: -3.4 ± 0.3 kcal/mol


reactant: CB1CCC(N)C1
product: C=CC(N)CBC
barrier: 49.4 ± 0.5 kcal/mol
reaction energy: 28.0 ± 0.5 kcal/mol

reactant: CB1CCC(N)C1
product: CB1C=CCC1.N
barrier: 49.6 ± 0.5 kcal/mol
reaction energy: 9.7 ± 0.5 kcal/mol

reactant: CB1CCC(N)C1
product: C[B-]1=CCC(C)[NH2+]1
barrier: 62.5 ± 0.5 kcal/mol
reaction energy: 10.5 ± 0.5 kcal/mol

reactant: CB1CCC(N)C1
product: C/B=C/C(N)CC
barrier: 63.9 ± 0.5 kcal/mol
reaction energy: 38.0 ± 0.5 kcal/mol

reactant: CB1CCC(N)C1
product: C.NC1CB=CC1
barrier: 70.5 ± 0.5 kcal/mol
reaction energy: 66.8 ± 0.5 kcal/mol

reactant: CB1CCC(N)C1
product: CB1CC=CC1.N
barrier: 75.2 ± 0.5 kcal/mol
reaction energy: 14.7 ± 0.5 kcal/mol

reactant: CB1CCC(N)C1
product: CB(C)CCC=N
barrier: 94.0 ± 0.5 kcal/mol
reaction energy: 10.9 ± 0.5 kcal/mol

reactant: CB1CCC(N)C1
product: CCB(C)CC=N
barrier: 99.2 ± 0.5 kcal/mol
reaction energy: 11.8 ± 0.5 kcal/mol